Substituent effects on [R]C1CO1 with cyanide, computed (gas phase, no zero-point energy; relative to the pair in contact; lowest routes found)

R = phenoxy: [C-]#N.c1ccc(OC2CO2)cc1 → N#CCC([O-])Oc1ccccc1

| R | barrier (kcal/mol) | reaction energy (kcal/mol) |
|---|---|---|
| phenoxy | 11.1 ± 0.8 | -40.0 ± 0.8 |
| 2-hydroxyethyl | 12.0 ± 0.6 | -31.6 ± 0.6 |
| hydroxymethyl | 12.6 ± 0.5 | -31.5 ± 0.5 |
| methylthio | 12.9 ± 0.5 | -35.8 ± 0.5 |
| cyano | 14.4 ± 0.5 | -30.5 ± 0.5 |
| H | 14.6 ± 0.4 | -23.1 ± 0.3 |
| 4-cyanophenyl | 15.0 ± 0.9 | -25.8 ± 0.9 |